Calculated reactions (electronic energies, gas phase; machine-learned potential, ±0.02 eV)

C[C:2](=C=[CH2:1])[S:3][CH2:4]CO>>C[C:2]#C[CH3:1].OC[CH:4]=[S:3]
broken C2-S3, C4-H5; formed C1-H5
barrier 1.89 eV

C=[C:1]=C(C)[S:2][CH2:3][CH2:4]O>>C=[CH:1]C(C)=[S:2].O[CH:4]=[CH2:3]
broken S2-C3, C4-H5; formed C1-H5
barrier 2.04 eV

C=[C:1]=[C:2](C)SCC[OH:3]>>C=[CH:1][C:2]1(C)SCC[O:3]1
broken O3-H4; formed C1-H4, C2-O3
barrier 2.13 eV

C=[C:1]=[C:2](C)SCC[OH:3]>>C=[C:1]1[CH:2](C)SCC[O:3]1
broken O3-H4; formed C1-O3, C2-H4
barrier 2.61 eV

C=[C:1]=C(C)[S:2][CH2:3]CO>>C=[C:1](C(C)=[S:2])[CH2:3]CO
broken S2-C3; formed C1-C3
barrier 3.21 eV

C=C=C(C)S[CH2:1][CH2:2][OH:3]>>C=C=C(C)S[CH3:1].[CH2:2]=[O:3]
broken C1-C2, O3-H4; formed C1-H4
barrier 4.21 eV